Calculated start, saddle point and product (electronic energies, gas phase; ±0.8 kcal/mol)

C=N[C@]1(C)C(=N)CO[C@]1(C)N → C=N/C(C)=C(\N)COC(C)=N

24
reactant, positions in Å
C -2.166 -1.364 -0.712
N -0.914 -1.159 -0.717
C -0.375 0.032 -0.097
C -1.279 0.730 0.921
C 0.011 1.057 -1.161
N -0.537 1.315 -2.271
C 1.264 1.736 -0.661
O 1.611 1.059 0.539
C 1.050 -0.248 0.483
C 1.064 -0.834 1.873
N 1.864 -1.079 -0.384
H -2.900 -0.709 -0.243
H -2.538 -2.258 -1.202
H -1.617 0.027 1.682
H -2.151 1.167 0.437
H -0.729 1.531 1.409
H -1.343 0.706 -2.422
H 2.057 1.663 -1.408
H 1.095 2.787 -0.434
H 2.095 -0.994 2.174
H 0.541 -1.792 1.878
H 0.584 -0.165 2.582
H 1.835 -0.733 -1.337
H 1.448 -2.002 -0.431

24
transition state, 38.8 kcal/mol above the reactant
C -2.725 -1.052 -0.246
N -1.663 -0.642 -0.844
C -0.939 0.434 -0.359
C -1.368 1.137 0.893
C 0.080 0.899 -1.201
N 0.409 0.433 -2.395
C 1.204 1.687 -0.563
O 1.664 0.903 0.580
C 1.506 -0.405 0.423
C 1.274 -1.158 1.682
N 1.854 -1.008 -0.695
H -3.153 -0.573 0.635
H -3.233 -1.923 -0.643
H -1.457 0.441 1.734
H -2.351 1.603 0.773
H -0.668 1.917 1.183
H -0.356 -0.154 -2.729
H 2.013 1.800 -1.280
H 0.932 2.651 -0.144
H 2.185 -1.147 2.281
H 0.995 -2.187 1.473
H 0.487 -0.672 2.252
H 1.600 -0.507 -1.607
H 1.676 -2.002 -0.704

24
product, -3.2 kcal/mol relative to the reactant
C -3.604 0.037 -0.977
N -2.369 -0.066 -1.293
C -1.387 0.560 -0.516
C -1.748 1.257 0.760
C -0.124 0.488 -1.007
N 0.175 -0.065 -2.239
C 1.055 1.104 -0.303
O 1.428 0.417 0.904
C 2.082 -0.746 0.751
C 2.427 -1.330 2.085
N 2.344 -1.214 -0.404
H -3.969 0.604 -0.123
H -4.336 -0.466 -1.599
H -2.284 0.580 1.428
H -2.399 2.117 0.579
H -0.865 1.603 1.289
H -0.606 -0.577 -2.625
H 1.907 1.125 -0.979
H 0.830 2.113 0.027
H 3.088 -0.651 2.620
H 2.912 -2.294 1.972
H 1.522 -1.446 2.678
H 1.037 -0.592 -2.214
H 2.851 -2.086 -0.314

Bond lengths, start to saddle to product (Å; atoms in order): C3-C9 1.56, 2.70, 3.92; N11-H23 1.01, 1.07, 2.32; N6-H23 3.27, 1.71, 1.01